Calculated relative energies of isomers, kcal/mol (gas phase, no zero-point energy; best shapes found; machine-learned potential, ±0.6 kcal/mol)

isomer,energy
CC1(O)CNC[SiH2]1,0
CC(=O)CNC[SiH3],5
CC(O)/C=N/C[SiH3],9
C/C(O)=C\NC[SiH3],17

---

isomer,energy
CCNC(F)COC(=O)Cl,0
CCN[C@@]1(F)CO[C@H](Cl)O1,8
O[C@@H](Cl)OC[C@@H](F)N1CC1,33
CCN1O[C@@H](Cl)OC[C@H]1F,48